Easiest reactions found, calculated (electronic energies, gas phase; relative to separate molecules; products apart, ions in contact; closed-shell steps only)

Reactions of CC[C@@H](C)S[C@H](C)O

| product | barrier (kJ/mol) | reaction energy (kJ/mol) |
|---|---|---|
| CC=O.CCC(C)S | 207 ± 2 | 58 ± 2 |
| C=CSC(C)CC.O | 296 ± 2 | 66 ± 2 |
| C/C=C\C.CC(O)S | 300 ± 2 | 96 ± 2 |
| C.CCC(C)SC=O | 370 ± 2 | 18 ± 2 |
| CCCCSC(C)O | 392 ± 2 | 4 ± 2 |

---

Reactions of CC1(CO)C=NC1

| product | barrier (kJ/mol) | reaction energy (kJ/mol) |
|---|---|---|
| C=N/C=C(/C)CO | 153 ± 2 | -35 ± 2 |
| C=N/C=C(\C)CO | 161 ± 2 | -30 ± 2 |
| C=O.CC1=CNC1 | 178 ± 2 | 114 ± 2 |
| C#N.C=C(C)CO | 223 ± 9 | -6 ± 2 |
| [C-]#[N+]CC(C)CO | 310 ± 2 | -39 ± 2 |
| C=O.CC1C=NC1 | 394 ± 2 | 85 ± 2 |

---

Reactions of C=[N+](C)[O-].ClC/C=C\c1cccs1

| product | barrier (kJ/mol) | reaction energy (kJ/mol) |
|---|---|---|
| C=C/C=C1\C=CC=[S+]1.CN([O-])CCl | 135 ± 9 | 100 ± 9 |

---

Reactions of Br.CO/C=C\CCl

| product | barrier (kJ/mol) | reaction energy (kJ/mol) |
|---|---|---|
| COC(Br)CCCl | 60 ± 2 | -101 ± 2 |
| CO/C=C\CBr.Cl | 146 ± 2 | -13 ± 2 |
| COCC(Br)CCl | 160 ± 2 | -79 ± 2 |
| CO.ClC/C=C\Br | 194 ± 2 | 3 ± 2 |
| CBr.O/C=C\CCl | 214 ± 2 | -32 ± 2 |

---

Reactions of CC#C/C=C/CCl.O

| product | barrier (kJ/mol) | reaction energy (kJ/mol) |
|---|---|---|
| CC#CCC(O)CCl | 238 ± 2 | -57 ± 2 |
| C/C=C(O)\C=C\CCl | 241 ± 2 | -111 ± 2 |
| CC#CC(O)CCCl | 243 ± 2 | -42 ± 2 |
| CC(O)=C=CCCCl | 258 ± 3 | -47 ± 2 |
| CC=C=CC(O)CCl | 264 ± 3 | -40 ± 2 |

---

Reactions of C[C@@H](O)C(C)(C)O[Si@H](N)F

| product | barrier (kJ/mol) | reaction energy (kJ/mol) |
|---|---|---|
| C=C(C)C(C)O.N[SiH](O)F | 246 ± 3 | 73 ± 3 |
| CC(C)=C(C)O.N[SiH](O)F | 278 ± 3 | 58 ± 3 |
| C=CC(C)(C)O[SiH](N)F.O | 307 ± 3 | 73 ± 3 |
| CC(C)C(C)O.N[Si](=O)F | 331 ± 3 | 118 ± 3 |
| C.CC(C)(C=O)O[SiH](N)F | 379 ± 3 | 57 ± 3 |

---

Reactions of S/C=C/CCl.c1ccoc1

| product | barrier (kJ/mol) | reaction energy (kJ/mol) |
|---|---|---|
| S=C[C@@H](CCl)[C@@H]1CC=CO1 | 123 ± 3 | -37 ± 3 |

---

Reactions of CCC(N=O)C1=CC1

| product | barrier (kJ/mol) | reaction energy (kJ/mol) |
|---|---|---|
| CCC1N(O)C12C=C2 | 189 ± 2 | 51 ± 2 |
| CC/C(=N/O)C1=CC1 | 249 ± 2 | -84 ± 2 |
| CC/C(=N\O)C1=CC1 | 259 ± 2 | -87 ± 2 |

---

Reactions of FC(F)/C=C\CCl.c1ccoc1

| product | barrier (kJ/mol) | reaction energy (kJ/mol) |
|---|---|---|
| FC(F)[C@@H]1[C@H](CCl)[C@@H]2C=C[C@H]1O2 | 80 ± 4 | -68 ± 4 |
| FC(F)[C@@H](/C=C/Cl)[C@H]1C=COC1 | 179 ± 4 | -31 ± 4 |
| FC(F)=C[C@@H](CCl)[C@@H]1CC=CO1 | 209 ± 4 | -29 ± 4 |
| FC(F)/C(=C\CCl)C1C=CCO1 | 229 ± 4 | -21 ± 4 |
| FC(F)C[C@@H](CCl)[C@H]1[C]OC=C1 | 351 ± 4 | 123 ± 4 |

---

Reactions of P.[SiH3]/C=C\CCl

| product | barrier (kJ/mol) | reaction energy (kJ/mol) |
|---|---|---|
| [SiH3]CC(P)CCl | 176 ± 2 | -104 ± 2 |
| [SiH3]C(P)CCCl | 186 ± 2 | -110 ± 2 |

---

Reactions of ClC/C=C\c1ccncc1.c1ccoc1

| product | barrier (kJ/mol) | reaction energy (kJ/mol) |
|---|---|---|
| ClC[C@@H]1C=C2C=CN=C[C@H]2[C@H]2OC=C[C@H]21 | 183 ± 4 | -1 ± 4 |

---

Reactions of CCC1=C(C)OC1CCO

| product | barrier (kJ/mol) | reaction energy (kJ/mol) |
|---|---|---|
| CC/C(=C\CCO)C(C)=O | 103 ± 2 | -91 ± 2 |
| CC[C@@H]1[C@H]2CCO[C@]1(C)O2 | 224 ± 2 | -53 ± 2 |
| CC[C@@]12OCC[C@@H]1O[C@H]2C | 277 ± 2 | -45 ± 2 |
| C=CC1OC(C)=C1CC.O | 302 ± 2 | 60 ± 2 |
| CC#CCC.O=CCCO | 315 ± 2 | 74 ± 2 |